Isomers by computed energy, eV (gas phase, no zero-point energy; best shapes found; from a machine-learned potential, ±0.03 eV)

| isomer | energy |
|---|---|
| C#CC(=N)C(=C=O)CN | 0.00 |
| N=C1C(=C=O)/C1=C\CN | 0.91 |
| C#CC(=N)C#COCN | 1.61 |

| isomer | energy |
|---|---|
| O=C/C=C(/F)NCCl | 0.00 |
| O=C/C=C(\F)NCCl | 0.26 |
| FC1(NCCl)C=CO1 | 1.34 |

| isomer | energy |
|---|---|
| CO[P+](OC)(OCC(N)=O)O[B-](F)(F)F | 0.00 |
| CO[P+](OC)(OCC(=N)O)O[B-](F)(F)F | 0.76 |
| COP1(OC)(OB(F)F)OCC(N)(F)O1 | 1.67 |
| COP1(OC)([OH+][B-](F)(F)F)OC=C(N)O1 | 2.12 |

| isomer | energy |
|---|---|
| CNC(NC)=C(C)CN | 0.00 |
| CNC1(NC)NCC1C | 0.23 |
| C[N-]/C([NH2+]C)=C(\C)CN | 1.41 |

| isomer | energy |
|---|---|
| CC1COC/C1=C(\O)C=N | 0.00 |
| CC1=C(/C(O)=C\N)COC1 | 0.10 |
| C=C1COC/C1=C(\O)CN | 0.11 |
| C=C(C)C(C=O)/C(O)=C\N | 0.16 |
| COCC(C)=C=C(O)C=N | 1.29 |

| isomer | energy |
|---|---|
| CC(C)(O)CNC(=O)Cl | 0.00 |
| CC(C)(CN)OC(=O)Cl | 0.42 |
| CC1(C)CNC(O)(Cl)O1 | 0.46 |